Addition, calculated barrier and reaction energy (gas phase, electronic energies; relative to separate molecules; closed-shell steps only; from a machine-learned potential, ±3 kJ/mol)

barrier, reaction energy in kJ/mol
C=C/C=C(/C)S.FC1=COCN1>>C/C(S)=C/[C@@H](C)[C@H]1OCN=C1F  108  -172
NC(=O)O.O=C=C1CS1>>NC(=O)O/C([O-])=C1/C[SH+]1  133  +42
C/C=C/SCO.C=CSN=N>>C=C[C@@H](SCO)[C@@H](C)SN=N  155  -102
O=NCC1=CPS1.OCC(O)(S)Cl>>OCC(O)(Cl)SN(O)CC1=CPS1  144  -94
CCN1NP1.OC1=CON=C1>>CCN1NP1C1(O)C=NOC1  187  -45
C=C(N)SC.N=C(O)C(N)=O>>CSC(N)COC(=N)C(=N)O  240  +13